Calculated relative energies of isomers, kcal/mol (gas phase, no zero-point energy; best shapes found; from a machine-learned potential, ±0.6 kcal/mol)

C/C=N/C(=N)N(C)C < C/C=N\C(=N)N(C)C < C/N=C1\NC(C)N1C < CC1N=C(N(C)C)N1
0.0, 0.9, 8.4, 9.4